Calculated reaction energies (gas phase, no zero-point energy; relative to separate molecules; machine-learned potential, ±0.9 kcal/mol)

C(=[O:3])[OH:4].N#Cc1ccc([CH:1]=[NH:2])cc1 → N#Cc1ccc([CH:1]([NH2:2])[O:3]C=[O:4])cc1 (addition): broken O4-H5; formed C1-O3, N2-H5; energy change -12 kcal/mol

C(=[O:3])[OH:4].N#C[c:1]1ccc(C=N)c[cH:2]1 → N#C[C@@H:1]1C=CC(C=N)=C[C@H:2]1[O:3]C=[O:4] (addition): broken O4-H5; formed C1-H5, C2-O3; energy change 23 kcal/mol

N#Cc1c[cH:2]c(C=N)c[cH:1]1.O=[CH:3]O → N#CC1=C[CH2:2]C(C=N)=C[CH:1]1[C:3](=O)O (addition): broken C3-H4; formed C1-C3, C2-H4; energy change 5 kcal/mol